Computed reactions and barriers (gas phase, no zero-point energy; products in contact; closed-shell steps only; from a machine-learned potential, ±2 kJ/mol)

reactant: C[CH:1](CC#N)C(=O)[O-:2]
product: C/[C:1](CC#N)=C(/[O-])[OH:2]
bonds: broken C1-H3; formed O2-H3
barrier: 235 kJ/mol
reaction energy: 98 kJ/mol

reactant: CC(C(=O)[O-:1])[CH2:2][C:3]#N
product: CC1C(=O)[O:1][CH2:2]1.N#[C-:3]
bonds: broken C2-C3; formed O1-C2
barrier: 382 kJ/mol
reaction energy: 155 kJ/mol

reactant: CC(C(=O)[O-])[CH2:1]C#[N:2]
product: CC(C(=O)[O-])[CH:1]=C=[NH:2]
bonds: broken C1-H3; formed N2-H3
barrier: 404 kJ/mol
reaction energy: 141 kJ/mol